Isomers, calculated energies in kcal/mol (gas phase, no zero-point energy; best shapes found)

CCC(C)(C)C(O)CBC#N < CCC1(C)C=[O+][BH-](C)C(=N)C1 < CC[C@@]1(C)CC(=N)BC[C@H]1O
0.0, 2.5 ± 0.8, 6.8 ± 0.8

CC1=C=[S+]/C(=C(\F)CN)[N-]S1 < CC#CS/C(N=S)=C(\F)CN < CC=C=[S+]C(=N/[S-])/C(F)=C/N
0.0, 2.0 ± 2.1, 15.8 ± 2.1